Computed reactions, easiest found (gas phase, no zero-point energy; reactants and products apart)

{
  "reactant": "C1=NC2=C(CS2)O1.N=C1CCNO1",
  "reactions_kcal_mol": [
    {
      "product": "C1C[C@]2(N[C@H]3N=C4SC[C@]42O3)ON1",
      "reaction_energy": -14.2,
      "barrier": 21.7,
      "error": 0.9,
      "type": "[4+2] cycloaddition"
    },
    {
      "product": "C1C[C@]2(N[C@]34CSC3=N[C@H]2O4)ON1",
      "reaction_energy": -12.3,
      "barrier": 31.6,
      "error": 0.9,
      "type": "[4+2] cycloaddition"
    },
    {
      "product": "C1=N[C@]2(N[C@@H]3CCNO3)SC=C2O1",
      "reaction_energy": 1.2,
      "barrier": 61.8,
      "error": 0.9,
      "type": "addition"
    }
  ]
}

{
  "reactant": "C=C(F)C1=CCC1=N",
  "reactions_kcal_mol": [
    {
      "product": "C=CC(=C=N)C(=C)F",
      "reaction_energy": 5.5,
      "barrier": 34.8,
      "error": 0.6,
      "type": "ring opening"
    },
    {
      "product": "CC(F)=C=CCC#N",
      "reaction_energy": -4.2,
      "barrier": 50.4,
      "error": 0.6
    },
    {
      "product": "C/C(F)=C1/C=CC1=N",
      "reaction_energy": 1.5,
      "barrier": 81.5,
      "error": 0.6,
      "type": "[1,5] hydrogen shift"
    },
    {
      "product": "C=C(F)/C=C/CC#N",
      "reaction_energy": -22.2,
      "barrier": 84.5,
      "error": 0.6
    },
    {
      "product": "C/C(F)=C1\\C=CC1=N",
      "reaction_energy": 2.8,
      "barrier": 84.7,
      "error": 0.6,
      "type": "[1,5] hydrogen shift"
    }
  ]
}

{
  "reactant": "C=C[C@]1(S)COC(=S)[C@H]1C",
  "reactions_kcal_mol": [
    {
      "product": "C=C[C@@]1(CO)SC(=S)[C@H]1C",
      "reaction_energy": 7.1,
      "barrier": 54.8,
      "error": 0.7
    },
    {
      "product": "C[C@@H]1S[C@]12COC(=S)[C@H]2C",
      "reaction_energy": -6.3,
      "barrier": 55.2,
      "error": 0.7
    },
    {
      "product": "C=CC(S)(CO)C(C)=C=S",
      "reaction_energy": 25.6,
      "barrier": 79.5,
      "error": 0.7
    }
  ]
}

{
  "reactant": "C=C(SF)C1CC1",
  "reactions_kcal_mol": [
    {
      "product": "FSC1=CCCC1",
      "reaction_energy": -24.1,
      "barrier": 52.3,
      "error": 2.1,
      "type": "[1,3] shift of a group"
    },
    {
      "product": "FCC(=S)C1CC1",
      "reaction_energy": -15.6,
      "barrier": 54.5,
      "error": 0.5,
      "type": "[1,3] shift of a group"
    },
    {
      "product": "C=C/C=C(\\C)SF",
      "reaction_energy": -11.2,
      "barrier": 65.5,
      "error": 2.1
    },
    {
      "product": "FC1(C2CC2)CS1",
      "reaction_energy": -14.6,
      "barrier": 66.0,
      "error": 2.1
    },
    {
      "product": "C=CCC(=C)SF",
      "reaction_energy": -4.9,
      "barrier": 67.4,
      "error": 0.5
    },
    {
      "product": "C=C1S[C@H]2C[C@@H]12.F",
      "reaction_energy": 1.7,
      "barrier": 74.0,
      "error": 2.1,
      "type": "loss of hydrogen fluoride"
    }
  ]
}

{
  "reactant": "NCC(O)/C(N)=C(\\Cl)SS",
  "reactions_kcal_mol": [
    {
      "product": "N=C(C(=S)Cl)C(O)CN.S",
      "reaction_energy": 24.6,
      "barrier": 38.6,
      "error": 0.7,
      "type": "loss of hydrogen sulfide"
    },
    {
      "product": "NC[C@H](O)[C@](N)(S)C(=S)Cl",
      "reaction_energy": 12.7,
      "barrier": 44.1,
      "error": 2.1,
      "type": "[1,3] shift of a group"
    },
    {
      "product": "NC/C(O)=C(\\N)C(=S)Cl.S",
      "reaction_energy": 15.2,
      "barrier": 57.2,
      "error": 0.7,
      "type": "loss of hydrogen sulfide"
    },
    {
      "product": "C=N.N/C(=C/O)C(Cl)SS",
      "reaction_energy": 34.6,
      "barrier": 58.2,
      "error": 0.7
    },
    {
      "product": "NC[C@H]1O[C@@]1(N)[C@@H](Cl)SS",
      "reaction_energy": 20.3,
      "barrier": 64.6,
      "error": 0.7
    },
    {
      "product": "N/C=C/C(N)=C(\\Cl)SS.O",
      "reaction_energy": 8.8,
      "barrier": 76.2,
      "error": 0.7,
      "type": "loss of water"
    },
    {
      "product": "CN.N/C(C=O)=C(/Cl)SS",
      "reaction_energy": 20.2,
      "barrier": 102.3,
      "error": 0.7,
      "type": "loss of methylamine"
    }
  ]
}

{
  "reactant": "CC1=C(O)CCC(C)O1",
  "reactions_kcal_mol": [
    {
      "product": "C=C(O)C(C)=O.C=CC",
      "reaction_energy": 20.1,
      "barrier": 52.9,
      "error": 0.4,
      "type": "retro-[4+2] cycloaddition"
    },
    {
      "product": "C=CCCC(O)C(C)=O",
      "reaction_energy": 7.7,
      "barrier": 56.9,
      "error": 0.4
    },
    {
      "product": "C=CCC/C(O)=C(/C)O",
      "reaction_energy": 18.0,
      "barrier": 70.1,
      "error": 0.4
    },
    {
      "product": "C/C=C/C/C(O)=C(/C)O",
      "reaction_energy": 14.3,
      "barrier": 78.0,
      "error": 0.4
    },
    {
      "product": "C=C=C(O)CCC(C)O",
      "reaction_energy": 31.5,
      "barrier": 84.5,
      "error": 0.4
    },
    {
      "product": "CC1=C=CCC(C)O1.O",
      "reaction_energy": 52.8,
      "barrier": 89.1,
      "error": 0.4,
      "type": "loss of water"
    },
    {
      "product": "CCC(C)OC(C)=C=O",
      "reaction_energy": 24.9,
      "barrier": 94.8,
      "error": 0.4
    }
  ]
}